Computed reactions and their energies (electronic energies, gas phase; products apart; closed-shell steps only; from a machine-learned potential, ±0.7 kcal/mol)

Reactant: NC[C@H](O)[C@@H](O)[C@@H]1CO1
Product: NC[C@H](O)[C@@H](O)CC=O
Reaction energy: -22.4 kcal/mol

Reactant: NC[C@H](O)[C@@H](O)[C@@H]1CO1
Product: CC(=O)[C@H](O)[C@@H](O)CN
Reaction energy: -27.7 kcal/mol

Reactant: COCC[C@H](O)[C@H](O)C(F)F
Product: C=C[C@H](O)[C@H](O)C(F)F.CO
Reaction energy: +16.6 kcal/mol

Reactant: COCC[C@H](O)[C@H](O)C(F)F
Product: COC/C=C/C(O)C(F)F.O
Reaction energy: +14.2 kcal/mol

Reactant: COCC[C@H](O)[C@H](O)C(F)F
Product: COCC/C=C(\O)C(F)F.O
Reaction energy: +11.9 kcal/mol

Reactant: COCC[C@H](O)[C@H](O)C(F)F
Product: COCCC(O)C=C(F)F.O
Reaction energy: +18.9 kcal/mol

Reactant: COCC[C@H](O)[C@H](O)C(F)F
Product: CCOC.O=CC(O)C(F)F
Reaction energy: +15.2 kcal/mol

Reactant: CO[C@H](O)[C@@H](O)CP(C)C
Product: CO.CP(C)CC(O)C=O
Reaction energy: +17.3 kcal/mol

Reactant: CO[C@H](O)[C@@H](O)CP(C)C
Product: COC(O)/C=C/P(C)C.O
Reaction energy: +17.9 kcal/mol

Reactant: CO[C@H](O)[C@@H](O)CP(C)C
Product: CO.CP(C)C/C(O)=C/O
Reaction energy: +20.4 kcal/mol

Reactant: CO[C@H](O)[C@@H](O)CP(C)C
Product: CO/C(O)=C\CP(C)C.O
Reaction energy: +16.4 kcal/mol

Reactant: CO[C@H](O)[C@@H](O)CP(C)C
Product: COC=O.CP(C)CCO
Reaction energy: +6.0 kcal/mol

Reactant: CO[C@H](O)[C@@H](O)CP(C)C
Product: CO[C@H](O)[C@H](C)OP(C)C
Reaction energy: -8.0 kcal/mol

Reactant: CO[C@H](O)[C@@H](O)CP(C)C
Product: COC(O)C=O.CP(C)C
Reaction energy: +18.6 kcal/mol

Reactant: C[C@H](O)[C@@H](O)F
Product: CC(O)C=O.F
Reaction energy: +12.9 kcal/mol

Reactant: C[C@H](O)[C@@H](O)F
Product: C[C@@H]1O[C@@H]1O.F
Reaction energy: +30.4 kcal/mol

Reactant: C[C@H](O)[C@@H](O)F
Product: C/C(O)=C/O.F
Reaction energy: +18.3 kcal/mol

Reactant: C[C@H](O)[C@@H](O)F
Product: C=CC(O)F.O
Reaction energy: +19.4 kcal/mol

Reactant: C[C@H](O)[C@@H](O)F
Product: C.F.O=CC=O
Reaction energy: +31.9 kcal/mol

Reactant: C[C@H](O)[C@@H](O)F
Product: C/C(O)=C\F.O
Reaction energy: +24.7 kcal/mol

Reactant: C[C@H](O)[C@@H](O)F
Product: CC(O)C(=O)F.[H][H]
Reaction energy: +18.8 kcal/mol

Reactant: C[C@H](O)[C@@H](O)F
Product: C.O=CC(O)F
Reaction energy: +18.7 kcal/mol

Reactant: C[C@H](O)[C@@H](O)F
Product: CCO.O=CF
Reaction energy: +14.2 kcal/mol

Reactant: C[C@H](O)[C@@H](O)F
Product: CC(=O)C(O)F.[H][H]
Reaction energy: +25.8 kcal/mol